Isomers by computed energy, kcal/mol (electronic energies, gas phase; best shapes found; ±0.8 kcal/mol)

isomer,energy
C=CCNC(=O)CP(C)(C)=O,0.0
CP(C)(=O)CC1(O)CC=CN1,3.7
C=CCN/C(O)=C/P(C)(C)=O,14.2
C=CCNC(=O)C=P(C)(C)O,31.8
C=CCNC(=O)CP(=C)(C)O,36.9

isomer,energy
CC(C)CNC(=O)COC(F)(F)F,0.0
C[C@H]1CN[C@@](O)(COC(F)(F)F)C1,9.6
CC(C)C/N=C(/O)COC(F)(F)F,18.0
CC(C)C[NH2+]/C([O-])=C/OC(F)(F)F,46.1

isomer,energy
CC(=O)NCc1ccccc1,0.0
C/C(O)=N\Cc1ccccc1,13.8
CC1=NCC2(C=CC=CC2)O1,33.2
CC1=NC[C@H]2C=CC=C[C@@H]2O1,37.0
C=C1C=CC=CC1OC(C)=N,46.6
C[C@]12NCC3=C[C@H](C=C[C@H]31)O2,70.3

isomer,energy
CP(C)(=O)CC(=O)NCBr,0.0
CP(C)(O)=CC(=O)NCBr,30.2
C=P1(C)CC(O)(NCBr)O1,67.3

isomer,energy
C=C/C(Br)=C(/Cl)C#N,0.0
N#CC1=C(Br)C(Cl)C1,3.0
N#CC1(Cl)CC=C1Br,9.1
N#C[C@]12C[C@H]1[C@@]2(Cl)Br,25.3
N#CC1(CCl)C=C1Br,31.5

isomer,energy
C[C@H]1C=C(N)[C@@](C)(CCl)C1,0.0
CC#CC(N)C(C)(C)CCl,31.9
CC1=C(N)C1C(C)(C)CCl,44.0